Computed reactions, easiest found (gas phase, electronic energies; reactants and products apart; closed-shell steps only; machine-learned potential)

reaction, reaction energy, barrier (kcal/mol)
COCC(=O)C(=O)CS -> COCC1(O)SCC1=O | 0.6 ± 0.6 | 34.7 ± 0.6
COCC(=O)C(=O)CS -> COCC(=O)C1(O)CS1 | 3.8 ± 0.6 | 43.4 ± 0.6
COCC(=O)C(=O)CS -> COCC1(O)O/C1=C/S | 31.9 ± 0.6 | 53.5 ± 0.7
COCC(=O)C(=O)CS -> COCC=O.O=C1CS1 | 27.9 ± 0.6 | 64.5 ± 0.6
COCC(=O)C(=O)CS -> C=S.COCC(=O)C=O | 33.4 ± 0.6 | 118.9 ± 0.6
C[Si](C)(C)CC(=O)C(=O)Cc1ccco1 -> C[Si](C)(C)/C=C(\O)C(=O)Cc1ccco1 | 5.3 ± 1.1 | 64.1 ± 1.1
NC[C@@H]1CS[C@](O)(F)C(=O)O1 -> NCC(CS)OC(=O)C(=O)F | 0.6 ± 0.8 | 46.0 ± 0.8
NC[C@@H]1CS[C@](O)(F)C(=O)O1 -> NCC(CSC(=O)F)OC=O | -8.6 ± 0.8 | 89.4 ± 0.8
CO/C=C/CN.OCC1CO1 -> CO[C@@H](CCN)OC[C@H]1CO1 | -17.2 ± 0.8 | 46.2 ± 0.8
CO[C@@H]([SiH3])P(C)[C@@H](C)C=O -> CO[C@H]1[SiH2]OC[C@H](C)P1C | -39.2 ± 0.7 | 38.4 ± 0.7
CO[C@@H]([SiH3])P(C)[C@@H](C)C=O -> C/C=C/O.C=PC([SiH3])OC | 37.0 ± 0.7 | 47.8 ± 0.7
CO[C@@H]([SiH3])P(C)[C@@H](C)C=O -> COC([SiH3])P(C)/C(C)=C\O | 3.5 ± 0.7 | 65.0 ± 0.7
CO[C@@H]([SiH3])P(C)[C@@H](C)C=O -> C.CC(C=O)P(C)[SiH2]C=O | -4.8 ± 0.7 | 84.2 ± 0.7
C/C(C#N)=N/O.C=C(N)P(C)C -> C/C(=N/O)C(=N)CC(=N)P(C)C | -11.1 ± 0.8 | 30.5 ± 0.8
O=C(CO)C(=O)CCCO -> O=C(CO)C1(O)CCCO1 | -6.6 ± 0.4 | 36.4 ± 0.4
O=C(CO)C(=O)CCCO -> OCC/C=C1/OC1(O)CO | 35.8 ± 0.4 | 60.6 ± 0.4
O=C(CO)C(=O)CCCO -> O=C(CCCO)C1(O)CO1 | 16.9 ± 0.4 | 62.5 ± 0.4
O=C(CO)C(=O)CCCO -> C=O.O=CCCCO.[C-]#[O+] | 27.3 ± 0.4 | 73.5 ± 0.4
O=C(CO)C(=O)CCCO -> O=C(CCCO)/C(O)=C\O | 1.9 ± 0.4 | 73.6 ± 0.4
O=C(CO)C(=O)CCCO -> C=CCC(=O)C(=O)CO.O | 14.5 ± 0.4 | 75.2 ± 0.4
O=C(CO)C(=O)CCCO -> O=C(CO)/C(O)=C/CCO | 2.2 ± 0.4 | 77.0 ± 0.4
O=C(CO)C(=O)CCCO -> C=O.CCC(=O)C(=O)CO | 19.6 ± 0.4 | 96.9 ± 0.4
CC(C)(C)CC(=O)C(=O)Cc1ccco1 -> CC(C)(C)/C=C(\O)C(=O)Cc1ccco1 | 4.3 ± 0.6 | 74.9 ± 0.6
C#CCCC(=O)C(=O)CCC(=O)O -> O=C(O)CCC1(O)C=C=CCC1=O | 15.0 ± 0.5 | 59.4 ± 0.6
C#CCCC(=O)C(=O)CCC(=O)O -> C#CCCC(=O)/C(O)=C/CC(=O)O | 2.1 ± 0.5 | 76.8 ± 0.5
C#CCCC(=O)C(=O)CCC(=O)O -> C#CCCC(=O)C=O.C=CC(=O)O | 32.3 ± 0.5 | 78.5 ± 0.5
C#CCCC(=O)C(=O)CCC(=O)O -> C=C1CC1C(=O)C(=O)CCC(=O)O | 3.0 ± 0.5 | 82.3 ± 0.5
CC(=O)CCC(=O)C(=O)CF -> CC1=CCC(=O)C(O)(CF)O1 | 1.8 ± 0.8 | 38.0 ± 0.8
CC(=O)CCC(=O)C(=O)CF -> CC1(O)CC=C(C(=O)CF)O1 | 5.0 ± 0.8 | 44.2 ± 0.8
CC(=O)CCC(=O)C(=O)CF -> C=C1CCC(O)(C(=O)CF)O1 | 7.5 ± 0.8 | 47.6 ± 0.8
CC(=O)CCC(=O)C(=O)CF -> C=C(O)CCC(=O)C(=O)CF | 13.6 ± 0.8 | 74.6 ± 0.8
CC(=O)CCC(=O)C(=O)CF -> CC(=O)CCC(=O)/C(O)=C\F | 5.3 ± 0.8 | 76.3 ± 0.8
C#CCCC(=O)C(=O)CC=O -> C=C=COC(=C)C(=O)CC=O | 21.4 ± 0.4 | 49.0 ± 0.5
C#CCCC(=O)C(=O)CC=O -> O=CCC1(O)C=C=CCC1=O | 13.6 ± 0.5 | 56.7 ± 0.5
C#CCCC(=O)C(=O)CC=O -> C#CCCC(=O)C(=O)/C=C/O | 2.0 ± 0.5 | 61.9 ± 0.5
C#CCCC(=O)C(=O)CC=O -> C#CCCC(=O)/C(O)=C/C=O | -4.8 ± 0.5 | 64.5 ± 0.5
C#CCCC(=O)C(=O)CC=O -> C#CC/C=C(/O)C(=O)CC=O | 9.2 ± 0.4 | 73.6 ± 0.5
CC1=NCNN/C1=C\F -> CC1=C(CF)NNC=N1 | -2.1 ± 0.6 | 54.2 ± 0.7
CC1=NCNN/C1=C\F -> C/C(=N/C=N)C(=N)CF | -11.9 ± 0.6 | 57.6 ± 2.1
CC1=NCNN/C1=C\F -> C=C1NCNN/C1=C\F | 10.1 ± 0.6 | 72.3 ± 0.6
CC1=NCNN/C1=C\F -> C=NC(C)/C(=C/F)N=N | 21.6 ± 0.6 | 83.1 ± 0.7